[R]C1=CC(CC#C)C1 (ring opening): calculated barriers against R (gas phase, no zero-point energy; lowest routes found; from a machine-learned potential)

R = cyclobutyl: C#CCC1C=C(C2CCC2)C1 → C#CC/C=C/C(=C)C1CCC1

| R | barrier (kJ/mol) | reaction energy (kJ/mol) |
|---|---|---|
| fluoromethyl | 148 ± 3 | -40 ± 3 |
| H | 148 ± 1 | -47 ± 1 |
| cyclobutyl | 151 ± 2 | -37 ± 2 |
| hydroxy | 153 ± 1 | -35 ± 1 |
| isopropyl | 155 ± 2 | -32 ± 2 |